Calculated start, saddle point and product (gas phase, no zero-point energy; machine-learned potential, ±0.4 kcal/mol)

O=C1C=CC=CC1c1ccco1 → O=C1CC=CC=C1c1ccco1 ([1,5] hydrogen shift)

Reactant (Å):
O 0.787 -1.412 1.986
C 1.083 -0.507 1.228
C 1.829 0.667 1.685
C 2.209 1.632 0.826
C 1.887 1.577 -0.591
C 1.182 0.558 -1.099
C 0.687 -0.578 -0.248
C -0.802 -0.697 -0.363
C -1.825 -0.670 0.523
C -3.024 -0.837 -0.246
C -2.633 -0.948 -1.535
O -1.275 -0.863 -1.631
H 2.068 0.703 2.739
H 2.768 2.483 1.192
H 2.220 2.383 -1.229
H 0.925 0.526 -2.148
H 1.123 -1.510 -0.626
H -1.735 -0.581 1.591
H -4.035 -0.875 0.118
H -3.159 -1.089 -2.460

Transition state (Å), 37.1 kcal/mol above it:
O -0.075 0.018 2.442
C 0.587 0.326 1.475
C 2.049 0.562 1.462
C 2.616 1.453 0.545
C 1.916 1.794 -0.608
C 0.743 1.119 -0.887
C 0.185 0.208 0.043
C -1.011 -0.548 -0.292
C -1.956 -1.183 0.456
C -2.875 -1.761 -0.472
C -2.423 -1.435 -1.707
O -1.287 -0.694 -1.623
H 2.594 0.262 2.348
H 3.627 1.802 0.700
H 2.340 2.474 -1.332
H 0.264 1.216 -1.851
H 1.498 -0.467 0.431
H -1.981 -1.206 1.530
H -3.756 -2.336 -0.248
H -2.774 -1.641 -2.700

Product (Å), at -7.6 kcal/mol:
O 0.230 -0.748 2.144
C 0.770 -0.107 1.262
C 2.119 0.536 1.522
C 2.751 1.271 0.392
C 2.138 1.372 -0.795
C 0.839 0.776 -1.024
C 0.160 0.077 -0.075
C -1.144 -0.496 -0.338
C -2.029 -1.225 0.403
C -3.156 -1.470 -0.441
C -2.876 -0.877 -1.627
O -1.658 -0.278 -1.589
H 1.985 1.201 2.380
H 3.718 1.727 0.557
H 2.603 1.907 -1.611
H 0.387 0.892 -1.999
H 2.779 -0.257 1.884
H -1.877 -1.535 1.419
H -4.051 -2.012 -0.196
H -3.410 -0.793 -2.555

Changing bonds at start, saddle and product (Å; atoms numbered as listed): C7–H17 1.10, 1.53, 3.29; C3–H17 3.25, 1.56, 1.09


O[C@H]1C[C@H]1C1CC1 → CC(C=O)C1CC1

Reactant (Å):
O 0.709 -0.477 -2.125
C 1.416 0.195 -1.125
C 0.828 1.406 -0.465
C 0.976 0.108 0.305
C -0.202 -0.726 0.681
C -1.592 -0.474 0.141
C -1.272 -0.171 1.575
H -0.077 -0.855 -1.721
H 2.475 0.193 -1.338
H 1.480 2.226 -0.203
H -0.161 1.692 -0.788
H 1.771 0.091 1.040
H 0.035 -1.770 0.838
H -2.206 -1.337 -0.067
H -1.752 0.363 -0.522
H -1.690 -0.811 2.336
H -1.181 0.870 1.847

Transition state (Å), 62.9 kcal/mol above it:
O 0.386 -0.167 -2.183
C 1.355 -0.187 -1.334
C 0.337 1.536 -0.388
C 0.936 0.145 0.023
C -0.055 -0.803 0.675
C -1.513 -0.802 0.324
C -1.061 -0.271 1.655
H -0.276 0.502 -1.672
H 2.367 -0.283 -1.707
H 0.327 2.249 0.438
H 0.822 1.985 -1.255
H 1.802 0.256 0.681
H 0.369 -1.769 0.921
H -2.019 -1.755 0.293
H -1.854 -0.065 -0.387
H -1.263 -0.850 2.543
H -1.103 0.801 1.780

Product (Å), at -19.3 kcal/mol:
O 0.969 0.018 -2.638
C 1.169 -0.443 -1.541
C 0.217 1.612 -0.478
C 0.865 0.260 -0.239
C 0.077 -0.715 0.621
C -1.398 -0.920 0.416
C -0.893 -0.257 1.670
H -0.761 1.506 -0.944
H 1.592 -1.459 -1.432
H 0.107 2.161 0.454
H 0.832 2.199 -1.155
H 1.834 0.408 0.253
H 0.631 -1.611 0.871
H -1.783 -1.925 0.492
H -1.901 -0.295 -0.306
H -0.932 -0.816 2.592
H -1.069 0.802 1.773

Bond lengths, start to saddle to product (Å; atoms in order): O1–H8 0.96, 1.07, 2.84; C2–C3 1.50, 2.21, 2.50; C3–H8 2.74, 1.76, 1.09